Calculated reactions, lowest barriers found (gas phase, electronic energies; products apart; closed-shell steps only; machine-learned potential, ±3 kJ/mol)

product, barrier, reaction energy (kJ/mol)

C=NB(N)C(C)(COC)NC
C=NB(N)C(=C)COC.CN	312	66  (loss of methylamine)